Calculated reactions, lowest barriers found (electronic energies, gas phase; products apart; ±0.6 kcal/mol)

From O=C[C@H]1C(=O)O[C@H]1F
  O=C/C=C\F.O=C=O   reaction energy -14.0 kcal/mol, Ea = 39.6 kcal/mol  (retro-[2+2] cycloaddition)
  O=C=CC=O.O=CF   reaction energy 9.7 kcal/mol, Ea = 44.5 kcal/mol  (retro-[2+2] cycloaddition)
  O=C1OC(F)/C1=C/O   reaction energy 2.0 kcal/mol, Ea = 61.1 kcal/mol  ([1,3] hydrogen shift)
  O=C=CC(F)OC=O   reaction energy 1.4 kcal/mol, Ea = 61.9 kcal/mol